Lowest calculated barriers found (electronic energies, gas phase; machine-learned potential)

reaction, barrier, reaction energy (kJ/mol)
O=C(F)N1OC1F >> FC1=NOC(F)O1  139 ± 2  -45 ± 2
O=C(F)N1OC1F >> O=C(F)NC(=O)F  157 ± 9  -333 ± 2
O=C(F)N1OC1F >> O=CN(F)C(=O)F  253 ± 9  -38 ± 2